Loss of hydrogen chloride, calculated (electronic energies, gas phase; products apart; closed-shell steps only; machine-learned potential, ±0.6 kcal/mol)

reaction energy in kcal/mol
CC/N=C(Cl)/N=C(\C)CC → C/C=C(/C)N=C=NCC.Cl: 18
C=C1CNC[C@@H](Cl)[C@H]1C → C=C1CNC=CC1C.Cl: 16
OC[SiH2]/N=C\Cl → Cl.[C-]#[N+][SiH2]CO: 11
COC1=CCC1(Cl)C#N → COC1=CC=C1C#N.Cl: 46
COCC(=O)CCCl → C=CC(=O)COC.Cl: 18
C=N/C(Cl)=C/F → C#[N+]/[C-]=C/F.Cl: 63
C=CC/C(Cl)=C(/N)NC → C=CC=C=C(N)NC.Cl: 29
CC1(C)[C@](N)(C=O)[C@]1(S)Cl → CC1(C)C(=S)C1(N)C=O.Cl: 21
ON(CCl)C(P)Cl → Cl.ON(C=P)CCl: 11
C[C@@H]1C[C@]1([SiH3])Cl → CC1C=C1[SiH3].Cl: 37
ClC=C(Cl)Cl → Cl.ClC#CCl: 40
CCC(C)/C(C)=C/CCl → C=CC(=C)C(C)CC.Cl: 16